Calculated relative energies of isomers, kcal/mol (gas phase, no zero-point energy; best shapes found)

CC1(C)OCCC=C1NS  0.0
CC(C)=C(CCC=O)NS  4.7 ± 0.7
CC(C)/C(=C\CC=O)NS  4.8 ± 0.7

C=NCC(C)(C)C(C)O  0.0
CC1ON(C)CC1(C)C  22.9 ± 0.6
C=CC(C)(C)CN(C)O  36.6 ± 0.6

C=C1CC(=N)C=N1  0.0
C=C1CN[C]C=N1  43.2 ± 0.5
C1=N[C@]23CN[C@@]12C3  83.8 ± 0.5
C1=C2CC(=CN2)N1  134.9 ± 2.2

CCC(=O)CSC=O  0.0
C=C(CSC=O)OC  20.6 ± 0.6
C=C(C)OC(=S)OC  20.7 ± 0.6
C=C1CSC(OC)O1  24.4 ± 0.6
C=C=CSC(O)OC  50.4 ± 0.6
C=C(O)CS[C]OC  60.7 ± 0.6

CC1=C(S)C(C)SC1  0.0
C/C=C(/S)C1(C)CS1  17.8 ± 0.6
C/C=C(S)\C(C)=C\S  19.5 ± 0.6
C=C[C@H](S)[C@]1(C)CS1  21.5 ± 0.6
C=C/C(S)=C(/C)CS  21.8 ± 0.6
C=C(C)/C(S)=C\CS  21.9 ± 0.6
CC1(CS)CC=C1S  26.8 ± 0.6

CBNC(C)C(F)F  0.0
BNC(C)(C)C(F)F  8.7 ± 0.6
C[BH-]1[NH2+]C1(C)C(F)F  26.8 ± 0.6
C[BH2-]/[NH+]=C(\C)C(F)F  37.7 ± 0.6